Easiest reactions found, calculated (electronic energies, gas phase; reactants and products apart; closed-shell steps only; machine-learned potential)

Start: CC1(C)NCOCCS1
1. CC(C)=NCOCCS; barrier 169 ± 3 kJ/mol   ΔE = +54 ± 3 kJ/mol
2. C=NC(C)(C)SCCO; barrier 234 ± 3 kJ/mol   ΔE = +35 ± 3 kJ/mol
3. CC(C)NCOCC=S; barrier 276 ± 9 kJ/mol   ΔE = +85 ± 3 kJ/mol
4. C=CSC(C)(C)NCO; barrier 284 ± 3 kJ/mol   ΔE = +42 ± 3 kJ/mol
5. C=O.CC1(C)NCCS1; barrier 295 ± 3 kJ/mol   ΔE = +52 ± 3 kJ/mol
6. C=C(C)SCCOCN; barrier 309 ± 3 kJ/mol   ΔE = +59 ± 3 kJ/mol
7. C=COCNC(C)(C)S; barrier 332 ± 9 kJ/mol   ΔE = +64 ± 3 kJ/mol

* * *

Start: CC1ON2CC=C12
1. C=CC1=NOC1C; barrier 36 ± 2 kJ/mol   ΔE = -195 ± 2 kJ/mol
2. CC(O)C1=CC=N1; barrier 229 ± 2 kJ/mol   ΔE = -155 ± 2 kJ/mol

* * *

Start: CCC#CCSCC(N)S
1. CCC#CCSCC([NH3+])[S-]; barrier 125 ± 3 kJ/mol   ΔE = +72 ± 3 kJ/mol
2. CCC#CCSCC=N.S; barrier 179 ± 3 kJ/mol   ΔE = +69 ± 3 kJ/mol
3. C=C=CCC.NC(S)C=S; barrier 183 ± 3 kJ/mol   ΔE = +90 ± 3 kJ/mol
4. CCC#CCS.NCC=S; barrier 259 ± 3 kJ/mol   ΔE = +103 ± 3 kJ/mol
5. CCC1=CCSCC(S)N1; barrier 333 ± 9 kJ/mol   ΔE = -124 ± 3 kJ/mol

* * *

Start: O=C1SC(=O)C1F
1. O=C=CF.O=C=S; barrier 162 ± 2 kJ/mol   ΔE = +76 ± 2 kJ/mol
2. FC1OC1=S.[C-]#[O+]; barrier 247 ± 2 kJ/mol   ΔE = +147 ± 2 kJ/mol
3. O=C(F)C1SC1=O; barrier 256 ± 2 kJ/mol   ΔE = +11 ± 2 kJ/mol
4. O=C1[SH+]C([O-])=C1F; barrier 272 ± 2 kJ/mol   ΔE = +107 ± 2 kJ/mol
5. O=C1SC(O)=C1F; barrier 368 ± 2 kJ/mol   ΔE = +84 ± 2 kJ/mol

* * *

Start: C1CNCOC1
1. [CH]NCCCO; barrier 259 ± 2 kJ/mol   ΔE = +180 ± 2 kJ/mol
2. C=NCCCO; barrier 270 ± 2 kJ/mol   ΔE = +41 ± 2 kJ/mol
3. [CH2-]/[NH+]=C/CCO; barrier 329 ± 2 kJ/mol   ΔE = +177 ± 2 kJ/mol
4. C1CNC1.C=O; barrier 347 ± 2 kJ/mol   ΔE = +170 ± 2 kJ/mol
5. C=CCNCO; barrier 355 ± 2 kJ/mol   ΔE = +54 ± 2 kJ/mol
6. CCCNC=O; barrier 377 ± 9 kJ/mol   ΔE = -71 ± 2 kJ/mol
7. CC1CNCO1; barrier 432 ± 2 kJ/mol   ΔE = +4 ± 2 kJ/mol
8. C=NCOCC; barrier 467 ± 2 kJ/mol   ΔE = +72 ± 2 kJ/mol

* * *

Start: CC(Cl)=C=C=O.COCC#CN
1. COC=C=C(N)C(=O)/C=C(/C)Cl; barrier 130 ± 4 kJ/mol   ΔE = -215 ± 4 kJ/mol
2. COCC#CNC(=O)/C=C(/C)Cl; barrier 139 ± 4 kJ/mol   ΔE = -197 ± 4 kJ/mol
3. COCC#CNC(O)=C=C(C)Cl; barrier 152 ± 4 kJ/mol   ΔE = -47 ± 4 kJ/mol